Easiest reactions found, calculated (electronic energies, gas phase; products apart; machine-learned potential, ±0.6 kcal/mol)

{"reactant": "C[C@@H]1BC2=NO[C@@]21N", "reactions_kcal_mol": [{"product": "CC(BC#N)C(N)=O", "barrier": 6.3, "reaction_energy": -108.6}, {"product": "CC1[BH-](C#N)OC1=[NH2+]", "barrier": 6.5, "reaction_energy": -119.2}, {"product": "CC1BC(N=O)=C1N", "barrier": 10.7, "reaction_energy": -32.2, "type": "ring opening"}, {"product": "B=O.C/C=C(\\N)C#N", "barrier": 22.4, "reaction_energy": -106.8}]}